Ring opening, calculated reaction energy (gas phase, no zero-point energy; closed-shell steps only; from a machine-learned potential)

reaction energy in kcal/mol
C[C@H]1N2C[C@@]1(C)OON2 | C[C@H]1N([NH+]=O)C[C@@]1(C)[O-] | -20.7 ± 0.6
S=C/N=C1/C=CS1 | S=CC=C=NC=S | 3.5 ± 0.5
F/C=C(/Cl)CC1=NC=CON1 | N=C(C/C(Cl)=C\F)/N=C\C=O | -31.2 ± 0.8
N#C/N=N/C1=CC1 | C=C[C]/N=N/C#N | -26.3 ± 0.5
NC[C@]12CC(=S)[C@H](O1)S2 | NCC1([S-])CC(=S)C=[O+]1 | 17.6 ± 2.1
CCC1=C=COCN1C | C=[N+](C)C(=C=C[O-])CC | 17.6 ± 0.6
FC1=C=NC2NC2=NS1 | N#CC(F)=S=NC1=CN1 | 24.1 ± 2.1
C=N[C@]12CC(=N)[C@H]1[C@H](C)C2 | C=[N+]=C1CC([NH-])=CC(C)C1 | 16.7 ± 2.1
CC1=C(F)CC1=O | C=C(F)C(C)=C=O | 0.9 ± 0.5
CO[C@]1([C@@](C)(N)CBr)C=NO1 | CO/C(=C/N=O)C(C)(N)CBr | 4.9 ± 0.8
CC(C)=C(C)C1OS1 | CC(C)=C(C)/C=[O+]\[S-] | 18.1 ± 0.6
CC(C)=C(C)C1OS1 | CC(C)=C(C)C=S=O | -16.8 ± 0.6
C=C1C(O)=CC1Cl | C=C=C(O)/C=C/Cl | 11.6 ± 0.5
C[C@]12ON[C@@]1(F)O2 | CC1=[O+][C-](F)NO1 | 34.5 ± 2.1
NC1(O)CC=C(O)C1=O | C=C/C(O)=C(/[O-])C(=[NH2+])O | 23.2 ± 0.7